Calculated reactions, lowest barriers found (gas phase, electronic energies; reactants and products apart; from a machine-learned potential)

{"reactant": "C=[N+]=[N-].O=C1C=C(Cl)C(=O)N1", "reactions_kj_mol": [{"product": "O=C1NC(=O)[C@]2(Cl)N=NC[C@H]12", "reaction_energy": -146, "barrier": 34, "error": 3, "type": "[3+2] cycloaddition"}, {"product": "O=C1NC(=O)[C@]2(Cl)CN=N[C@H]12", "reaction_energy": -139, "barrier": 40, "error": 3, "type": "[3+2] cycloaddition"}, {"product": "O=C1C=C(Cl)C2(N=NCO2)N1", "reaction_energy": -52, "barrier": 102, "error": 3, "type": "[3+2] cycloaddition"}, {"product": "O=C1NC2(C=C1Cl)N=NCO2", "reaction_energy": -44, "barrier": 109, "error": 3, "type": "[3+2] cycloaddition"}, {"product": "N#N.[CH2-][Cl+]C1=CC(=O)NC1=O", "reaction_energy": 101, "barrier": 135, "error": 3, "type": "substitution at carbon"}, {"product": "C=NN1[C@H]2C(=O)NC(=O)[C@]21Cl", "reaction_energy": 3, "barrier": 141, "error": 3, "type": "[2+1] cycloaddition"}]}

{"reactant": "CNC.O=C1C=C(CF)C(=O)N1", "reactions_kj_mol": [{"product": "C[NH+](C)C1C(=O)NC([O-])=C1CF", "reaction_energy": 19, "barrier": 27, "error": 4, "type": "addition"}, {"product": "CN(C)C1(CF)CC(=O)NC1=O", "reaction_energy": -80, "barrier": 142, "error": 4, "type": "addition"}, {"product": "CNCC1(CF)CC(=O)NC1=O", "reaction_energy": -121, "barrier": 175, "error": 4, "type": "addition"}]}

{"reactant": "CNC.O=C1C=C(Cl)C(=O)N1", "reactions_kj_mol": [{"product": "CN(C)C1(O)NC(=O)C=C1Cl", "reaction_energy": -25, "barrier": 124, "error": 3, "type": "addition"}, {"product": "CN(C)C(=O)/C(Cl)=C\\C(N)=O", "reaction_energy": -62, "barrier": 134, "error": 3}]}

{"reactant": "CNC.N#CC1=CC(=O)NC1=O", "reactions_kj_mol": [{"product": "C[NH+](C)C1C(=O)NC([O-])=C1C#N", "reaction_energy": -19, "barrier": 4, "error": 4, "type": "addition"}, {"product": "CN(C)C1(O)C=C(C#N)C(=O)N1", "reaction_energy": -23, "barrier": 117, "error": 4, "type": "addition"}]}

{"reactant": "C=CC1=CC(=O)NC1=O.CNC", "reactions_kj_mol": [{"product": "C[NH+](C)C/C=C1\\C=C([O-])NC1=O", "reaction_energy": 42, "barrier": 66, "error": 4, "type": "addition"}, {"product": "C=CC1=CC(=O)NC1(O)N(C)C", "reaction_energy": -14, "barrier": 136, "error": 4, "type": "addition"}, {"product": "C=CC1(CNC)C=C(O)NC1=O", "reaction_energy": 11, "barrier": 284, "error": 9, "type": "addition"}]}

{"reactant": "CNC.O=C1C=C(C(F)F)C(=O)N1", "reactions_kj_mol": [{"product": "CN(C)C1(O)C=C(C(F)F)C(=O)N1", "reaction_energy": -17, "barrier": 122, "error": 4, "type": "addition"}]}

{"reactant": "CNC.O=C1C=C(OC(F)(F)F)C(=O)N1", "reactions_kj_mol": [{"product": "CN(C)C1(OC(F)(F)F)CC(=O)NC1=O", "reaction_energy": -96, "barrier": 128, "error": 5, "type": "addition"}, {"product": "CN(C)C(=O)NC(=O)/C=C/OC(F)(F)F", "reaction_energy": -46, "barrier": 188, "error": 4}, {"product": "CN(C)C1(OC(F)(F)F)C=C(O)NC1=O", "reaction_energy": -8, "barrier": 254, "error": 4, "type": "addition"}, {"product": "C[NH+](C)C1(OC(F)(F)F)CC([O-])=NC1=O", "reaction_energy": 26, "barrier": 389, "error": 5, "type": "addition"}]}

{"reactant": "CNC.O=C1C=C([SiH3])C(=O)N1", "reactions_kj_mol": [{"product": "C[NH+](C)C1C(=O)NC([O-])=C1[SiH3]", "reaction_energy": 23, "barrier": 44, "error": 3, "type": "addition"}, {"product": "CN(C)C1(O)NC(=O)C=C1[SiH3]", "reaction_energy": -14, "barrier": 148, "error": 3, "type": "addition"}, {"product": "C=C([SiH3])C(=O)N=C=O.CNC", "reaction_energy": 73, "barrier": 220, "error": 3}, {"product": "C=C([SiH3])C(=O)NC(=O)N(C)C", "reaction_energy": -29, "barrier": 254, "error": 3}]}